Calculated reactions, lowest barriers found (electronic energies, gas phase; products apart, ions in contact; closed-shell steps only; machine-learned potential)

From CC(O)(P)OC1=NOCCS1

| product | barrier (kcal/mol) | reaction energy (kcal/mol) |
|---|---|---|
| CC(=O)P.O=C1NOCCS1 | 16.9 ± 0.8 | 0.7 ± 0.8 |
| CC(O)=P.O=C1NOCCS1 | 33.1 ± 0.8 | 5.1 ± 0.8 |
| CC(O)=P.OC1=NOCCS1 | 50.5 ± 0.8 | 12.6 ± 0.8 |
| C=C.CC(O)(P)OC(=S)N=O | 61.8 ± 0.8 | 47.9 ± 2.1 |

From C#CC(N)([O-])OC

| product | barrier (kcal/mol) | reaction energy (kcal/mol) |
|---|---|---|
| C#CC(=N)[O-].CO | 8.2 ± 0.5 | -21.9 ± 0.5 |
| [CH-]=C(N)C(=O)OC | 28.8 ± 0.5 | -6.0 ± 0.5 |
| C#CC(=O)[O-].CN | 76.9 ± 0.5 | -33.1 ± 0.5 |

From CPC(=O)C(C)N(C)C

| product | barrier (kcal/mol) | reaction energy (kcal/mol) |
|---|---|---|
| C/P=C(/O)C(C)N(C)C | 48.1 ± 0.6 | 9.4 ± 0.6 |
| CC(N(C)C)P(C)C=O | 55.4 ± 2.1 | 2.8 ± 0.6 |
| C[C@@H]1[C@H]([O-])P(C)[N+]1(C)C | 62.7 ± 2.1 | 28.3 ± 0.6 |
| C/C=C(\O)PC.C=NC | 64.6 ± 0.6 | 23.1 ± 0.6 |
| CC(=C=O)N(C)C.CP | 70.7 ± 0.6 | 32.7 ± 0.6 |
| C=P.CC(C=O)N(C)C | 75.7 ± 0.6 | 31.7 ± 0.6 |
| C=CN(C)C.CPC=O | 78.6 ± 0.6 | 24.6 ± 0.6 |

From C/N=N/C#CN=C=C=O

| product | barrier (kcal/mol) | reaction energy (kcal/mol) |
|---|---|---|
| CN1N=C=C1N=C=C=O | 61.5 ± 0.7 | 58.9 ± 0.8 |
| C=NNC#CN=C=C=O | 65.2 ± 0.6 | -7.1 ± 0.6 |